Easiest reactions found, calculated (gas phase, electronic energies; products apart; closed-shell steps only; machine-learned potential)

Reactions of OC(F)N1CC1
→ F.O=CN1CC1: energy change 26 ± 2 kJ/mol, activation energy 134 ± 2 kJ/mol
→ C1CN1.O=CF: energy change 48 ± 2 kJ/mol, activation energy 167 ± 2 kJ/mol
→ O/C=N/CCF: energy change -62 ± 2 kJ/mol, activation energy 258 ± 2 kJ/mol
→ OCC/N=C\F: energy change -38 ± 2 kJ/mol, activation energy 271 ± 2 kJ/mol
→ OCC/N=C/F: energy change -29 ± 2 kJ/mol, activation energy 277 ± 2 kJ/mol
→ O=C(F)N1CC1.[H][H]: energy change 63 ± 2 kJ/mol, activation energy 371 ± 2 kJ/mol


Reactions of CC1(C)COC(S)ON1
→ CC(C)(CO)NOC=S: energy change 2 ± 3 kJ/mol, activation energy 151 ± 3 kJ/mol
→ CC(C)(COC=S)NO: energy change 7 ± 3 kJ/mol, activation energy 157 ± 3 kJ/mol
→ CC1(C)COC([S-])[NH+]1O: energy change 33 ± 3 kJ/mol, activation energy 244 ± 9 kJ/mol
→ CN[C@@]1(C)CO[C@H](S)O1: energy change -118 ± 3 kJ/mol, activation energy 272 ± 3 kJ/mol


Reactions of C[C@@]1(CN)C[C@]1(C)Cl
→ C=C(C)C(C)(Cl)CN: energy change -32 ± 2 kJ/mol, activation energy 194 ± 3 kJ/mol
→ C=C1CC1(C)CN.Cl: energy change 124 ± 2 kJ/mol, activation energy 247 ± 2 kJ/mol
→ C/C(=C\N)C(C)(C)Cl: energy change -57 ± 2 kJ/mol, activation energy 283 ± 9 kJ/mol
→ CC1=CC1(C)CN.Cl: energy change 173 ± 2 kJ/mol, activation energy 285 ± 2 kJ/mol
→ C=C(Cl)CC(C)CN: energy change -19 ± 2 kJ/mol, activation energy 308 ± 9 kJ/mol


Reactions of C[SiH2]C[C@@H](C)[C@H](C)CBr
→ Br.C=C(C)C(C)C[SiH2]C: energy change 76 ± 3 kJ/mol, activation energy 240 ± 3 kJ/mol
→ Br.C[C@@H]1C[SiH](C)C[C@H]1C: energy change -18 ± 3 kJ/mol, activation energy 284 ± 3 kJ/mol
→ C=C(C)C(C)CBr.C[SiH3]: energy change 119 ± 3 kJ/mol, activation energy 366 ± 3 kJ/mol
→ C[SiH2]CC(CBr)C(C)C: energy change -1 ± 3 kJ/mol, activation energy 380 ± 3 kJ/mol
→ C.C[C@H](C=[SiH2])[C@H](C)CBr: energy change 203 ± 3 kJ/mol, activation energy 394 ± 3 kJ/mol
→ C/C=C(\C)CBr.C[SiH2]C: energy change 73 ± 3 kJ/mol, activation energy 444 ± 3 kJ/mol